Computed barriers for different R in [R]C=CC(=O)OC with silane (addition) (electronic energies, gas phase; relative to separate molecules; lowest routes found; machine-learned potential, ±0.03 eV)

R = acetyl: COC(=O)/C=C/C(C)=O.[SiH4] → CO/C(O)=C/C([SiH3])C(C)=O

barrier, eV
COC(=O)/C=C/CF.[SiH4] → CO/C(O)=C/C([SiH3])CF: 2.13
COC(=O)/C=C/OC(F)(F)F.[SiH4] → CO/C(O)=C/C([SiH3])OC(F)(F)F: 2.18
CC/C=C/C(=O)OC.[SiH4] → CCC([SiH3])/C=C(\O)OC: 2.07
COC(=O)/C=C/C(C)=O.[SiH4] → CO/C(O)=C/C([SiH3])C(C)=O: 2.07
COC(=O)/C=C/C(=O)O.[SiH4] → CO/C(O)=C/C([SiH3])C(=O)O: 2.07
COC(=O)/C=C/Oc1ccccc1.[SiH4] → CO/C(O)=C/C([SiH3])Oc1ccccc1: 2.03
COC(=O)/C=C/c1ccncc1.[SiH4] → CO/C(O)=C/C([SiH3])c1ccncc1: 2.02
COC(=O)/C=C/[Si](C)(C)C.[SiH4] → CO/C(O)=C/C([SiH3])[Si](C)(C)C: 2.01
C=CC(=O)OC.[SiH4] → CO/C(O)=C/C[SiH3]: 2.06
COC(=O)/C=C/[SiH3].[SiH4] → CO/C(O)=C/C([SiH3])[SiH3]: 2.07
COC(=O)/C=C/C#N.[SiH4] → CO/C(O)=C/C([SiH3])C#N: 2.10
COC(=O)/C=C/C(F)F.[SiH4] → CO/C(O)=C/C([SiH3])C(F)F: 2.15
COC(=O)/C=C/SC.[SiH4] → CO/C(O)=C/C([SiH3])SC: 1.98
COC(=O)/C=C/CC(C)=O.[SiH4] → CO/C(O)=C/C([SiH3])CC(C)=O: 2.09